Calculated reactions (electronic energies, gas phase; relative to the pair in contact; products in contact; closed-shell steps only; machine-learned potential)

reactant: O=C(CCc1ccccc1)[O:1][CH3:2].[Cl-:3]
product: O=C(CCc1ccccc1)[O-:1].[CH3:2][Cl:3]
bonds: broken O1-C2; formed C2-Cl3
barrier: 63.3 ± 0.9 kcal/mol
reaction energy: +7.3 ± 0.9 kcal/mol

---

reactant: CC(=O)OCc1ccc(Cl)c[cH:1]1.[OH-:2]
product: CC(=O)OCc1ccc(Cl)c[c-:1]1.[OH2:2]
bonds: broken C1-H3; formed H3-O2
barrier: 6.7 ± 0.9 kcal/mol
reaction energy: +4.5 ± 0.9 kcal/mol

reactant: CC(=O)O[CH2:1]c1ccc(Cl)cc1.[OH-:2]
product: CC(=O)O[CH-:1]c1ccc(Cl)cc1.[OH2:2]
bonds: broken C1-H3; formed H3-O2
barrier: 9.0 ± 0.9 kcal/mol
reaction energy: -1.0 ± 0.9 kcal/mol

---

reactant: CC(C)COC(=O)[CH3:1].[OH-:2]
product: CC(C)COC([O-])=[CH2:1].[OH2:2]
bonds: broken C1-H3; formed H3-O2
barrier: 0.6 ± 0.4 kcal/mol
reaction energy: -14.5 ± 0.4 kcal/mol

reactant: CC(=O)[O:1][CH2:2]C(C)C.[OH-:3]
product: CC(=O)[O-:1].CC(C)[CH2:2][OH:3]
bonds: broken O1-C2; formed C2-O3
barrier: 18.3 ± 0.4 kcal/mol
reaction energy: -28.0 ± 0.4 kcal/mol

---

reactant: CC(=O)O[CH2:1][O:2]C(F)(F)F.[Cl-:3]
product: CC(=O)O[CH2:1][Cl:3].FC(F)(F)[O-:2]
bonds: broken C1-O2; formed C1-Cl3
barrier: 20.9 ± 0.8 kcal/mol
reaction energy: -0.7 ± 0.8 kcal/mol

reactant: C[C:1](=O)[O:2][CH2:3][O:4]C(F)(F)F.[Cl-:5]
product: C[C:1](=O)[Cl:5].FC(F)(F)[O-:4].[O:2]=[CH2:3]
bonds: broken C1-O2, C3-O4; formed C1-Cl5
barrier: 26.2 ± 0.8 kcal/mol
reaction energy: +15.5 ± 0.8 kcal/mol

reactant: CC(=O)[O:1][CH2:2]OC(F)(F)F.[Cl-:3]
product: CC(=O)[O-:1].FC(F)(F)O[CH2:2][Cl:3]
bonds: broken O1-C2; formed C2-Cl3
barrier: 65.6 ± 0.8 kcal/mol
reaction energy: +15.8 ± 0.8 kcal/mol

---

reactant: CO[C:1](=O)COC(C)=O.[F-:2]
product: CO[C:1]([O-])(COC(C)=O)[F:2]
bonds: formed C1-F2
barrier: 5.1 ± 0.7 kcal/mol
reaction energy: +0.1 ± 0.7 kcal/mol

reactant: CC(=O)OCC(=O)[O:1][CH3:2].[F-:3]
product: CC(=O)OCC(=O)[O-:1].[CH3:2][F:3]
bonds: broken O1-C2; formed C2-F3
barrier: 16.1 ± 0.7 kcal/mol
reaction energy: -13.9 ± 0.7 kcal/mol

reactant: CO[C:2](=O)[CH2:1]OC(C)=O.[F-:3]
product: CC(=O)O[CH2:1][F:3].CO[C-:2]=O
bonds: broken C1-C2; formed C1-F3
barrier: 57.3 ± 0.7 kcal/mol
reaction energy: +36.5 ± 0.7 kcal/mol

---

reactant: C=C[O-:2].CCCOC(=O)[CH3:1]
product: C=C[OH:2].CCCOC([O-])=[CH2:1]
bonds: broken C1-H3; formed H3-O2
barrier: 9.6 ± 0.4 kcal/mol
reaction energy: +6.0 ± 0.4 kcal/mol

reactant: CCCOC(=O)[CH3:1].[O-]C=[CH2:2]
product: CCCOC([O-])=[CH2:1].O=C[CH3:2]
bonds: broken C1-H3; formed H3-C2
barrier: 18.2 ± 0.4 kcal/mol
reaction energy: +3.0 ± 0.4 kcal/mol

reactant: C=C[O-:4].C[C:1](=O)O[CH2:2][CH2:3]C
product: C=C[O:4][CH2:2]O[C:1](C)([O-])[CH2:3]C
bonds: broken C2-C3; formed C1-C3, C2-O4
barrier: 80.9 ± 0.4 kcal/mol
reaction energy: +14.7 ± 0.4 kcal/mol